Computed reactions, easiest found (gas phase, electronic energies; products apart; closed-shell steps only; from a machine-learned potential)

reaction, reaction energy, barrier (kJ/mol)
C=C1NC=C(N)C(=O)C1(N)Br -> Nc1c[nH]c(CBr)c(N)c1=O | -85 ± 3 | 70 ± 3
C=C1NC=C(N)C(=O)C1(N)Br -> CC1=NC=C(N)C(=O)C1(N)Br | -21 ± 3 | 266 ± 3
C=C1NC=C(N)C(=O)C1(N)Br -> N[C@@]1(Br)C(=O)[C@]2(N)[CH-][NH+]=C1C2 | 264 ± 3 | 282 ± 3
C=C1NC=C(N)C(=O)C1(N)Br -> C=C=C(N)Br.N=CC(N)=C=O | 308 ± 3 | 401 ± 3
C=C1NC=C(N)C(=O)C1(N)Br -> C=C1N=CC(N)=C(O)C1(N)Br | 43 ± 3 | 403 ± 9
CCOC(C)C(C)(N)N -> CCOC(C)C(C)=N.N | 46 ± 3 | 233 ± 3
CCOC(C)C(C)(N)N -> C.CCOC(C)C(=N)N | 22 ± 3 | 378 ± 3
CCOC(C)C(C)(N)N -> C=COCC.C[C-](N)[NH3+] | 360 ± 3 | 380 ± 3
C[C@@H]1CO[C@@]1(C)OC=O -> CC1=C(C)OC1.O=CO | 96 ± 2 | 173 ± 2
C[C@@H]1CO[C@@]1(C)OC=O -> CC(=O)C(C)COC=O | -68 ± 2 | 174 ± 2
C[C@@H]1CO[C@@]1(C)OC=O -> C=CC.CC(=O)OC=O | 12 ± 2 | 263 ± 2
C[C@@H]1CO[C@@]1(C)OC=O -> C=C(OC=O)C(C)CO | 9 ± 2 | 297 ± 2
C[C@@H]1CO[C@@]1(C)OC=O -> CC(=O)OCC(C)C=O | -67 ± 2 | 304 ± 2